[R]C=CSC(C=C)C(=O)O ([3,3] sigmatropic shift): computed barriers against R (gas phase, electronic energies; lowest routes found; ±0.8 kcal/mol)

R = acetyl: C=CC(S/C=C/C(C)=O)C(=O)O → CC(=O)C(C=S)C/C=C/C(=O)O

R,barrier / kcal/mol,reaction energy / kcal/mol
cyclopropyl,21.9,-5.7
bromo,26.7,-8.0
H,26.9,-7.0
phenyl,27.2,-2.5
acetyl,28.6,-3.0